[1,3] hydrogen shift, calculated reaction energy and barrier (gas phase, electronic energies; closed-shell steps only)

reaction energy, barrier in kcal/mol
COc1ccc(C=C=CCF)cc1 → COc1ccc(/C=C\C=C\F)cc1: -13.2 ± 0.9, 64.2 ± 0.9
C[C@H]1CN=C(N)[C@H](N=O)O1 → CC1CN=C(N)/C(=N\O)O1: -17.1 ± 0.7, 61.1 ± 0.7
NCC=C=CBr → N/C=C/C=C/Br: -21.4 ± 0.4, 58.4 ± 0.5
SC=C=CBr → S=C/C=C\Br: -17.2 ± 0.4, 44.7 ± 0.4
C/C=C(/S)OC → CCC(=S)OC: -17.1 ± 0.4, 44.5 ± 0.4
NCC(=O)SC(O)C=O → N/C=C(/O)SC(O)C=O: 14.3 ± 0.6, 70.2 ± 0.6
CC(=O)NC(C)(C)NN → C/C(O)=N\C(C)(C)NN: 14.8 ± 0.6, 44.9 ± 0.6
CC1=NCCNC1=O → CC1=NCCN=C1O: 10.2 ± 0.6, 46.6 ± 0.6
NC=C=CC(F)(F)F → N=C/C=C/C(F)(F)F: -17.3 ± 0.6, 51.2 ± 0.6
C#CC=C=CNC(C)=O → C#CC=C=C/N=C(\C)O: 11.4 ± 0.6, 44.4 ± 0.6